Lowest calculated barriers found (gas phase, no zero-point energy; machine-learned potential)

# CNC1=CC1/N=N/C(=N)F

| product | barrier (kJ/mol) | reaction energy (kJ/mol) | kind |
|---|---|---|---|
| CN[C]/C=C\N=N\C(=N)F | 86 ± 3 | -2 ± 3 | ring opening |
| CN[C]/C=C/N=N/C(=N)F | 88 ± 3 | 0 ± 3 | ring opening |
| CN[C@@]12[C@H]3NC(F)=NN1[C@H]32 | 259 ± 10 | -2 ± 3 |  |